Calculated relative energies of isomers, kcal/mol (gas phase, no zero-point energy; best shapes found; ±0.6 kcal/mol)

isomer,energy
CN=C=NC(C)=O,0
C/N=C1/N=CCO1,7
CN=C=NCC=O,17
C/N=C/N=C\C=O,23
C/N=C\N=C/C=O,25
CN=C=NC1CO1,37

isomer,energy
C[C@]1(C=O)CNC[C@H]1N,0
C[C@]12CNC[C@H]1N[C@H]2O,6
CNCC(C)(C=N)C=O,11
CC(C=O)CNCC=N,12
C/C(=C/O)CNCC=N,16
C/C(=C\O)CNCC=N,19
C[C@]1(C=O)CN[CH-][C@H]1[NH3+],66

isomer,energy
C[C@]12CCC[C@H]1CCS2,0
C=C[C@]1(C)SCC[C@@H]1C,18
C=CC(=C)C(C)CCS,35
C=CCCS/C(C)=C\C,36
C=C[C@H](C)[C@@](C)(S)C=C,39

isomer,energy
O/N=C1\CN=CN(O)C1,0
ON1C[C@H]2C=N[C@@H]1ON2,13
C=NC1ON=CCN1O,18
O=NC1CN=CN(O)C1,18
O=NC1CN=C[NH+]([O-])C1,44